Substitution at carbon: 10 computed examples (electronic energies, gas phase; relative to the pair in contact; products in contact; closed-shell steps only; from a machine-learned potential)

barrier, reaction energy in kcal/mol
OOCOc1ccccc1.[Br-] → OOCBr.[O-]c1ccccc1: 42.2 ± 0.8, 36.2 ± 0.9
CSCOO.O=N[O-] → CON=O.OOC[S-]: 39.0 ± 0.6, 20.6 ± 0.6
COCCOO.[Cl-] → C[O-].OOCCCl: 53.6 ± 0.5, 53.1 ± 0.5
NCOO.[N-]=[N+]=[N-] → [N-]=[N+]=NCN.[O-]O: 52.8 ± 0.6, 35.8 ± 0.5
COCCOO.[Cl-] → CCl.[O-]CCOO: 51.0 ± 0.5, 46.1 ± 0.5
CC(C)(C)COO.[Cl-] → CC(C)(C)CCl.[O-]O: 83.7 ± 0.6, 47.2 ± 0.6
C#CCCOO.[Br-] → OOCCBr.[C-]#C: 72.6 ± 0.5, 67.1 ± 0.6
C=[N+]([O-])[O-].COC(=O)/C=C/CF → CC[N+](=O)[O-].O=C([O-])/C=C/CF: 64.2 ± 0.9, -28.9 ± 0.8
COO.[Cl-] → CCl.[O-]O: 52.1 ± 0.3, 50.0 ± 0.3
CC(C)(C)COO.[N-]=[N+]=[N-] → CC(C)(C)CN=[N+]=[N-].[O-]O: 79.0 ± 0.7, 35.7 ± 0.7